Computed reactions and their energies (gas phase, electronic energies; products apart)

Start: CO[C@]1(CF)O[C@H]1C
- COC(C)(C=O)CF: reaction energy -58 ± 2 kJ/mol
- CO/C(=C\F)C(C)O: reaction energy -23 ± 2 kJ/mol
- C=CC(O)(CF)OC: reaction energy -36 ± 2 kJ/mol
- CC1O/C1=C/F.CO: reaction energy 143 ± 2 kJ/mol


Start: C/N=C1/CC1N
- C=C(C=N)NC: reaction energy -125 ± 2 kJ/mol
- C=NC(=C)CN: reaction energy -81 ± 2 kJ/mol
- C/N=C(/C)C=N: reaction energy -108 ± 2 kJ/mol


Start: CC1=COC2=CCC1CO2
- C=CC(=O)O/C=C(/C)C=C: reaction energy -155 ± 2 kJ/mol
- CC1=C[C@H]2C[C@@H]1COC2=O: reaction energy -258 ± 2 kJ/mol
- CC1=COC2=[O+][CH-]C1CC2: reaction energy 122 ± 9 kJ/mol


Start: C/C(=C(/N)Br)C(C)O
- Br.CC(=C=N)C(C)O: reaction energy 100 ± 2 kJ/mol
- C/C=C(/C)C(=N)Br.O: reaction energy 29 ± 2 kJ/mol
- C[C@H](O)[C@H](C)C(=N)Br: reaction energy -38 ± 2 kJ/mol
- C[C@@H](C(=N)Br)[C@H](C)O: reaction energy -32 ± 2 kJ/mol
- C=C/C(C)=C(\N)Br.O: reaction energy 49 ± 2 kJ/mol
- C.C/C(=C/O)C(=N)Br: reaction energy 10 ± 2 kJ/mol